Loss of methylamine, calculated (electronic energies, gas phase; products apart; closed-shell steps only; ±0.6 kcal/mol)

(barrier, reaction energy; kcal/mol)
- C=C=C(O)C(N)OC → C=C=C(O)C=O.CN: 70.0, 4.9
- NCC(S)CN → CN.NCC=S: 80.0, 25.8
- C/C(CCN)=C(\O)PN → C=C(C)/C(O)=P/N.CN: 67.4, 14.8
- CNN/C=C\N → CN.N=CC=N: 31.5, -6.9
- C/N=C(/C)CCNC → C=C/C(C)=N\C.CN: 67.2, 16.5
- CCCC(SC)C(=O)NC → CCCC(=C=O)SC.CN: 76.1, 42.9